Computed reactions, easiest found (gas phase, electronic energies; reactants and products apart; closed-shell steps only; machine-learned potential)

reactant: CC(N)(N)OC=O
product: CC(=N)N.O=CO
reaction energy: +7 ± 1 kcal/mol
barrier: 7 ± 1 kcal/mol

reactant: CC(N)(N)OC=O
product: CC(N)=O.NC=O
reaction energy: -4 ± 1 kcal/mol
barrier: 42 ± 1 kcal/mol

* * *

reactant: CC(S)C=N.CCNN(C)O
product: CCNN(C)O[C@@H](N)[C@H](C)S
reaction energy: -19 ± 1 kcal/mol
barrier: 39 ± 1 kcal/mol

* * *

reactant: CC[C@@H]1SC[C@H](C(F)=S)S1
product: CCC1SC/C(=C(/F)S)S1
reaction energy: +5 ± 1 kcal/mol
barrier: 61 ± 1 kcal/mol

reactant: CC[C@@H]1SC[C@H](C(F)=S)S1
product: CCC1SCC(=C=S)S1.F
reaction energy: +20 ± 1 kcal/mol
barrier: 61 ± 1 kcal/mol

reactant: CC[C@@H]1SC[C@H](C(F)=S)S1
product: C/C=C/SC(CS)C(F)=S
reaction energy: +18 ± 1 kcal/mol
barrier: 72 ± 2 kcal/mol

reactant: CC[C@@H]1SC[C@H](C(F)=S)S1
product: C[C@H]1CS[C@@H](C(F)=S)CS1
reaction energy: 0 ± 1 kcal/mol
barrier: 91 ± 1 kcal/mol